Computed activation energies (gas phase, no zero-point energy; relative to separate molecules; closed-shell steps only)

CC(N)CC#N.FC1C/C1=C/Cl

| product | barrier (kcal/mol) | kind |
|---|---|---|
| C[C@H](N)C=C=N[C@@H](Cl)[C@H]1C[C@@H]1F | 36.7 ± 0.9 | addition |
| C[C@H](N)C/C=N/[C@@H](Cl)C1=C[C@@H]1F | 50.9 ± 0.8 | addition |
| C[C@H](N)[C@@H](C#N)[C@@H](Cl)[C@H]1C[C@@H]1F | 89.8 ± 0.8 | addition |

BC1=CCCC1.N[C@H]1C[C@H]1Cl

| product | barrier (kcal/mol) | kind |
|---|---|---|
| B[C@H]1CCC[C@@H]1[C@@]1(Cl)C[C@@H]1N | 69.5 ± 0.8 | addition |

C=C=C(Br)CC.CC(Cl)=C(N)N

| product | barrier (kcal/mol) | kind |
|---|---|---|
| C=C[C@](Br)(CC)[C@](C)(Cl)C(=N)N | 33.1 ± 0.8 | addition |
| C=C[C@](Br)(CC)[C@@](C)(Cl)C(=N)N | 33.5 ± 0.8 | addition |
| C#C[C@](Br)(CC)[C@](C)(Cl)C(N)N | 47.9 ± 2.2 | addition |

C=CC(Cl)(CC)CC=O

| product | barrier (kcal/mol) | kind |
|---|---|---|
| C/C=C(\Cl)CC=O.C=C | 60.1 ± 0.6 | loss of ethylene |
| CC[C@]1(Cl)C=CO[C@H]1C | 66.1 ± 0.6 |  |
| C/C=C(\Cl)CC.C=C=O | 68.3 ± 0.7 | loss of ketene |
| CCC1(Cl)C=COCC1 | 69.6 ± 0.6 |  |
| C=C=C(Cl)CC.C=CO | 74.7 ± 0.6 |  |
| Cl[C@]12CCO[C@H](CC1)C2 | 90.8 ± 2.1 |  |

CN1CC(=S)O1.N#C/C(F)=C\N

| product | barrier (kcal/mol) | kind |
|---|---|---|
| CN1C=C(SC(=N)/C(F)=C\N)O1 | 33.5 ± 0.9 | addition |
| CN(O)CC(=S)N/C=C(/F)C#N | 37.6 ± 0.8 |  |

CC1=NC1=O

| product | barrier (kcal/mol) | kind |
|---|---|---|
| CC#N.[C-]#[O+] | 16.4 ± 0.4 | retro-[2+1] cycloaddition |
| C=C=N.[C-]#[O+] | 80.3 ± 0.4 | loss of carbon monoxide |

C=C/C(=N\[SiH3])ON

| product | barrier (kcal/mol) | kind |
|---|---|---|
| C/C=C(\N=[SiH2])ON | 37.0 ± 0.5 | [1,5] hydrogen shift |
| C=CC(=O)N(N)[SiH3] | 47.2 ± 0.5 | [1,3] shift of a group |
| C=C/C(=[NH+]\[SiH2-])ON | 71.6 ± 0.5 | [1,2] hydrogen shift |

N#CC(F)(F)[C@]12C[C@H]1O2

| product | barrier (kcal/mol) | kind |
|---|---|---|
| C=CC(=O)C(F)(F)C#N | 20.1 ± 0.6 |  |
| C=C(C=O)C(F)(F)C#N | 22.6 ± 0.7 |  |

NN=C=C=C1COC1=S

| product | barrier (kcal/mol) | kind |
|---|---|---|
| C=C1C(=O)SC1=C=NN | 37.3 ± 2.1 | [3,3] sigmatropic shift |
| N=NC#CC1COC1=S | 63.9 ± 0.6 | [1,5] hydrogen shift |

CCC(P)[SiH2]CO

| product | barrier (kcal/mol) | kind |
|---|---|---|
| CCC=[PH2]C[SiH2]O | 42.8 ± 0.5 |  |
| CC[C@H](P)[Si@H](C)O | 59.9 ± 0.5 |  |
| CC[C@H](P)[Si@@H](C)O | 61.1 ± 0.5 |  |
| CCC=P.OC[SiH3] | 67.8 ± 0.5 |  |
| CCC[SiH2]COP | 71.9 ± 0.5 |  |
| CC.OC[SiH2]C=P | 82.8 ± 2.1 | loss of ethane |

CC(C)=C=C(S)C#CN

| product | barrier (kcal/mol) | kind |
|---|---|---|
| CC(C)=CC(=S)C#CN | 39.0 ± 0.7 | [1,3] hydrogen shift |
| CC(C)=C=C1SC1[C]N | 46.0 ± 0.6 |  |
| C=C(C)C1=C(S)C/1=C\N | 50.8 ± 0.7 |  |
| CC(C)=C1SC1=C=CN | 53.2 ± 2.1 |  |
| CC(C)C1=C(S)C1=C=N | 54.7 ± 0.7 |  |
| CC(C)=C=C1S/C1=C/N | 62.9 ± 0.6 |  |

CC(C)(C)C1C=C[NH+]=C1Br

| product | barrier (kcal/mol) | kind |
|---|---|---|
| CC(C)(C)C1=CC=[NH+]C1Br | 21.0 ± 0.7 | [1,5] hydrogen shift |
| BrC1=NCC=C1.C[C+](C)C | 75.3 ± 0.7 |  |